Computed reactions and barriers (electronic energies, gas phase; products apart; closed-shell steps only)

CN(C)/[CH:1]=[CH:2]\C[O:3][OH:4]>>CN(C)[C@@H:1]([C@H:2]1C[O:3]1)[OH:4]
broken O3–O4; formed C1–O4, C2–O3
energy change -211 ± 2 kJ/mol   activation energy 187 ± 9 kJ/mol

CN(C)/C=C\[CH2:1][O:2][OH:3]>>CN(C)/C=C\[CH:1]=[O:2].[OH2:3]
broken C1–H4, O2–O3; formed O3–H4
energy change -259 ± 2 kJ/mol   activation energy 210 ± 9 kJ/mol

CN(C)/[CH:1]=[CH:2]\CO[OH:3]>>CN(C)[CH2:1][CH:2]1CO[O:3]1
broken O3–H4; formed C1–H4, C2–O3
energy change +36 ± 2 kJ/mol   activation energy 347 ± 3 kJ/mol

OOC/[CH:1]=C/C=[CH2:2]>>OOC[CH:1]1C=C[CH2:2]1
formed C1–C2
energy change +44 ± 1 kJ/mol   activation energy 191 ± 1 kJ/mol

C=C/C=C/[CH2:1][O:2][OH:3]>>C=C/C=C/[CH:1]=[O:2].[OH2:3]
broken C1–H4, O2–O3; formed O3–H4
energy change -246 ± 1 kJ/mol   activation energy 203 ± 8 kJ/mol

C=C/[CH:1]=[CH:2]/CO[OH:3]>>C=C[CH2:1][CH:2]1CO[O:3]1
broken O3–H4; formed C1–H4, C2–O3
energy change +38 ± 1 kJ/mol   activation energy 287 ± 1 kJ/mol

OO[CH2:1]/C=C/C=[CH2:2]>>OO/[CH:1]=C/C=C\[CH3:2]
broken C1–H3; formed C2–H3
energy change -12 ± 1 kJ/mol   activation energy 299 ± 1 kJ/mol

OOC/[CH:1]=C/C=[O:2]>>OOC[CH:1]1C=C[O:2]1
formed C1–O2
energy change +109 ± 1 kJ/mol   activation energy 215 ± 1 kJ/mol

O=C/[CH:1]=[CH:2]/CO[OH:3]>>O=C[CH2:1][CH:2]1CO[O:3]1
broken O3–H4; formed C1–H4, C2–O3
energy change +30 ± 1 kJ/mol   activation energy 262 ± 1 kJ/mol

OOC/C=[CH:1]/C=[O:2]>>OOCC=[C:1]=C[OH:2]
broken C1–H3; formed O2–H3
energy change +104 ± 1 kJ/mol   activation energy 305 ± 1 kJ/mol

C#C/[CH:1]=C/[CH2:2][O:3]O>>C#C[CH:1](C=[CH2:2])[O:3]O
broken C2–O3; formed C1–O3
energy change +17 ± 1 kJ/mol   activation energy 209 ± 1 kJ/mol

CC(=O)N/[CH:1]=C/[CH2:2][O:3]O>>CC(=O)N[CH:1](C=[CH2:2])[O:3]O
broken C2–O3; formed C1–O3
energy change -5 ± 3 kJ/mol   activation energy 201 ± 3 kJ/mol

CC(=O)N/[CH:1]=[CH:2]/CO[OH:3]>>CC(=O)N[CH:1]1[CH2:2]CO[O:3]1
broken O3–H4; formed C1–O3, C2–H4
energy change -57 ± 3 kJ/mol   activation energy 259 ± 3 kJ/mol

O=[C:3]([NH:2]/C=[CH:1]/COO)[CH3:4]>>O=[C:3]=[CH2:4].OOC[CH2:1]C=[NH:2]
broken N2–C3, C4–H5; formed C1–H5
energy change +165 ± 3 kJ/mol   activation energy 349 ± 3 kJ/mol

O=[C:2]([NH:1]/C=C/COO)[CH3:3]>>O=[C:2]=[N:1]/C=C/COO.[CH4:3]
broken N1–H4, C2–C3; formed C3–H4
energy change +74 ± 3 kJ/mol   activation energy 365 ± 3 kJ/mol

C[Si](C)(C)/C=C/[CH2:1][O:2][OH:3]>>C[Si](C)(C)/C=C/[CH:1]=[O:2].[OH2:3]
broken C1–H4, O2–O3; formed O3–H4
energy change -245 ± 3 kJ/mol   activation energy 204 ± 9 kJ/mol

C[Si](C)(C)/[CH:1]=[CH:2]/CO[OH:3]>>C[Si](C)(C)[CH2:1][CH:2]1CO[O:3]1
broken O3–H4; formed C1–H4, C2–O3
energy change +19 ± 3 kJ/mol   activation energy 267 ± 3 kJ/mol

CC(/C=C\[CH2:1]OO)=[O:2]>>C/C(=C/C=[CH:1]/OO)[OH:2]
broken C1–H3; formed O2–H3
energy change +20 ± 1 kJ/mol   activation energy 140 ± 1 kJ/mol

CC(=O)/C=[CH:1]\[CH2:2][O:3]O>>CC(=O)C=[C:1]=[CH2:2].O[OH:3]
broken C1–H4, C2–O3; formed O3–H4
energy change +109 ± 1 kJ/mol   activation energy 305 ± 2 kJ/mol

O=[C:2](/C=C\[CH2:1]OO)[CH3:3]>>O=[C:2]=C/C=[CH:1]/OO.[CH4:3]
broken C1–H4, C2–C3; formed C3–H4
energy change +98 ± 1 kJ/mol   activation energy 349 ± 1 kJ/mol

CS/[CH:1]=[CH:2]/C[O:3][OH:4]>>CS[C@@H:1]1[C@@H:2](C[OH:3])[O:4]1
broken O3–O4, O4–H5; formed C1–O4, C2–O4, O3–H5
energy change -206 ± 2 kJ/mol   activation energy 181 ± 9 kJ/mol

CS/[CH:1]=[CH:2]/CO[OH:3]>>CS[CH:1]1[CH2:2]CO[O:3]1
broken O3–H4; formed C1–O3, C2–H4
energy change -59 ± 2 kJ/mol   activation energy 255 ± 2 kJ/mol

CS(/[CH:1]=C/COO)=[O:2]>>C[S+](/[C-:1]=C/COO)[OH:2]
broken C1–H3; formed O2–H3
energy change +163 ± 2 kJ/mol   activation energy 215 ± 2 kJ/mol

OOC/C=C/S([CH3:1])=[O:2]>>OOC/C=C/[S+]([CH2-:1])[OH:2]
broken C1–H3; formed O2–H3
energy change +128 ± 2 kJ/mol   activation energy 217 ± 2 kJ/mol

OOC/[CH:1]=C/[CH2:2][O:3][CH3:4]>>OOC[CH2:1]C=[CH2:2].[O:3]=[CH2:4]
broken C2–O3, C4–H5; formed C1–H5
energy change +35 ± 1 kJ/mol   activation energy 206 ± 1 kJ/mol

[SiH3]/C=[CH:1]/[CH2:2][O:3][OH:4]>>[CH2:2]=[O:3].[SiH3]/C=[CH:1]/[OH:4]
broken C1–C2, O3–O4; formed C1–O4
energy change -184 ± 2 kJ/mol   activation energy 229 ± 9 kJ/mol

O=[N:3][O:2][CH2:1]/C=C/CF>>FC/C=C/[CH:1]=[O:2].O=[NH:3]
broken C1–H4, O2–N3; formed N3–H4
energy change +40 ± 9 kJ/mol   activation energy 168 ± 2 kJ/mol

FC/[CH:2]=C/[CH2:1][O:3]N=[O:4]>>FC[CH:2](C=[CH2:1])[O:4]N=[O:3]
broken C1–O3; formed C2–O4
energy change -4 ± 2 kJ/mol   activation energy 198 ± 2 kJ/mol